Calculated reaction path (gas phase, no zero-point energy; ±3 kJ/mol)

C/C(=C\[C@](O)(Br)[C@H](N)Cl)NO → CC(/C=C(\O)C(N)Cl)=[NH+]/O.[Br-] (dissociation)

Reactant (Å):
C 1.683 -1.448 -0.540
C 1.358 -0.042 -0.127
C 0.149 0.544 -0.122
C -1.137 -0.074 -0.516
O -1.094 -1.447 -0.505
Br -1.534 0.569 -2.402
C -2.276 0.470 0.378
N -2.068 0.241 1.778
Cl -3.810 -0.330 -0.090
N 2.490 0.639 0.326
O 2.355 2.025 0.479
H 1.279 -2.164 0.170
H 1.254 -1.669 -1.513
H 2.762 -1.584 -0.586
H 0.075 1.578 0.184
H -1.988 -1.760 -0.697
H -2.406 1.532 0.190
H -1.828 -0.729 1.941
H -1.299 0.809 2.109
H 3.315 0.442 -0.227
H 2.037 2.362 -0.371

Transition state (Å), 44 kJ/mol above it:
C 1.768 -1.488 -0.544
C 1.472 -0.090 -0.117
C 0.273 0.365 0.382
C -0.955 -0.211 0.017
O -1.020 -1.487 -0.318
Br -1.018 1.010 -2.245
C -2.220 0.437 0.578
N -2.339 0.269 2.002
Cl -3.648 -0.299 -0.195
N 2.455 0.788 -0.353
O 2.162 2.138 -0.447
H 1.394 -2.209 0.174
H 1.265 -1.666 -1.496
H 2.840 -1.629 -0.676
H 0.215 1.409 0.652
H -1.929 -1.664 -0.615
H -2.222 1.490 0.317
H -2.245 -0.704 2.265
H -1.616 0.798 2.473
H 3.253 0.518 -0.903
H 1.432 2.184 -1.095

Product (Å), at -13 kJ/mol:
C 1.655 -1.533 -0.777
C 1.366 -0.106 -0.459
C 0.130 0.372 0.074
C -0.959 -0.384 0.322
O -0.972 -1.720 0.211
Br 0.086 2.429 -2.550
C -2.215 0.284 0.836
N -2.394 0.229 2.256
Cl -3.615 -0.527 0.042
N 2.314 0.745 -0.719
O 2.214 2.074 -0.561
H 1.525 -2.152 0.106
H 0.947 -1.879 -1.527
H 2.667 -1.649 -1.159
H 0.030 1.439 0.185
H -1.897 -2.002 0.152
H -2.232 1.316 0.502
H -2.178 -0.686 2.630
H -1.812 0.918 2.712
H 3.178 0.435 -1.142
H 1.480 2.359 -1.280

Bond lengths, start to saddle to product (Å; atoms in order): C4–Br6 2.03, 2.57, 4.15